Lowest calculated barriers found (electronic energies, gas phase; products apart; closed-shell steps only)

reaction, reaction energy, barrier (kcal/mol)
C=C(S)C(C)(O)O>>C=C(S)C(C)=O.O  5.2 ± 0.5  43.0 ± 0.5
C=C(S)C(C)(O)O>>CC(=S)C(C)(O)O  -4.4 ± 0.5  58.7 ± 0.5
C=C(S)C(C)(O)O>>C=C(O)C(=C)S.O  18.4 ± 0.5  72.4 ± 0.5
C=C(S)C(C)(O)O>>C=CS.CC(=O)O  0.2 ± 0.5  74.2 ± 0.5
C=C(S)C(C)(O)O>>C[C@]1(O)C[C@]1(O)S  16.1 ± 0.5  80.7 ± 2.1
C=C(S)C(C)(O)O>>C#CC(C)(O)O.S  38.9 ± 0.5  83.2 ± 0.5
CBC1=COCC(C)C1>>C=C(BC)C=O.C=CC  36.0 ± 0.6  56.7 ± 0.6
CBC1=COCC(C)C1>>C=C(C)CC(BC)C=O  15.2 ± 0.6  70.4 ± 0.6
CBC1=COCC(C)C1>>C=C(C)C/C(BC)=C\O  12.6 ± 0.6  79.1 ± 0.6
CBC1=COCC(C)C1>>C=C(BC)CC(C)C=O  13.6 ± 0.6  87.0 ± 2.1